Calculated reaction energies (gas phase, no zero-point energy; relative to the pair in contact; products in contact; ±0.6 kcal/mol)

reactant: C[S-:2].C[Si](C)(Cl)[CH2:1]C(F)(F)F
product: C[SH:2].C[Si](C)(Cl)[CH-:1]C(F)(F)F
bonds: broken C1–H3; formed H3–S2
reaction energy: +11.1 kcal/mol

reactant: C[O-:2].C[Si](C)(Cl)CCC(=O)[CH3:1]
product: C[OH:2].C[Si](C)(Cl)CCC([O-])=[CH2:1]
bonds: broken C1–H3; formed H3–O2
reaction energy: -4.1 kcal/mol

reactant: C=C[CH2:1][Si](C)(C)Cl.C[O-:2]
product: C[OH:2].[CH2-]/C=[CH:1]\[Si](C)(C)Cl
bonds: broken C1–H3; formed H3–O2
reaction energy: -10.7 kcal/mol

reactant: C[O-:2].C[Si](C)(Cl)CC=[CH2:1]
product: C[Si](C)(Cl)C[CH-][CH2:1][O:2]C
bonds: formed C1–O2
reaction energy: +17.2 kcal/mol

reactant: C[O-:2].C[Si](C)(Cl)Cc1c[cH:1]cs1
product: C[OH:2].C[Si](C)(Cl)Cc1c[c-:1]cs1
bonds: broken C1–H3; formed H3–O2
reaction energy: +1.5 kcal/mol

reactant: C[O-:2].C[Si](C)(Cl)[CH3:1]
product: C[OH:2].C[Si](C)(Cl)[CH2-:1]
bonds: broken C1–H3; formed H3–O2
reaction energy: -0.6 kcal/mol

reactant: C[O-:2].C[Si](C)(Cl)[CH2:1]CF
product: C[OH:2].C[Si](C)(Cl)[CH-:1]CF
bonds: broken C1–H3; formed H3–O2
reaction energy: -6.2 kcal/mol